Computed reactions and barriers (electronic energies, gas phase; from a machine-learned potential, ±0.6 kcal/mol)

reactant: C[CH2:1]/N=[C:2](/CF)[C:3](=O)[Cl:4]
product: C/[CH:1]=N\[C:2](CF)([CH:3]=O)[Cl:4]
bonds: broken C1-H5, C3-Cl4; formed C2-Cl4, C3-H5
barrier: 48.1 kcal/mol
reaction energy: 7.7 kcal/mol